Easiest computed reactions found for O=S(=O)(Cl)CCCO, by partner (gas phase, no zero-point energy; reactants and products apart; closed-shell steps only; ±3 kJ/mol)

dimethylamine: CN(C)S(=O)(=O)CCCO.Cl, barrier 85 kJ/mol, ΔE -41 kJ/mol
dimethylborane: CB(C)OS(=O)CCCO.Cl, barrier 100 kJ/mol, ΔE -164 kJ/mol
hydroxyborane: O=[SH](Cl)(CCCO)OBO, barrier 133 kJ/mol, ΔE -15 kJ/mol
silane: O=S(=O)(Cl)CCCO[SiH3].[H][H], barrier 170 kJ/mol, ΔE -70 kJ/mol
hydrogen cyanide: N=COCCCS(=O)(=O)Cl, barrier 225 kJ/mol, ΔE -60 kJ/mol
boron trifluoride: O=S(Cl)OB(F)F.OCCCF, barrier 243 kJ/mol, ΔE +85 kJ/mol